Calculated reactions, lowest barriers found (gas phase, electronic energies; reactants and products apart; closed-shell steps only; machine-learned potential)

Reactions of NCO[SiH](N)C=O

| product | barrier (eV) | reaction energy (eV) |
|---|---|---|
| N[Si@H]1OCN[C@H]1O | 1.47 ± 0.02 | -0.33 ± 0.02 |
| C=O.N[SiH](N)C=O | 1.57 ± 0.02 | +1.21 ± 0.02 |
| C=N.N[SiH](O)C=O | 1.83 ± 0.02 | +0.65 ± 0.02 |
| C=O.NCO[Si-]=[NH2+] | 2.33 ± 0.02 | +1.18 ± 0.02 |
| NCO[Si@H]1N[C@H]1O | 2.54 ± 0.02 | +1.35 ± 0.02 |
| N[Si-]1OC[NH2+]C1O | 2.72 ± 0.02 | +1.64 ± 0.02 |

* * *

Reactions of C=CC/C=C(\C)SN

| product | barrier (eV) | reaction energy (eV) |
|---|---|---|
| C=C(SN)[C@H]1C[C@H]1C | 1.82 ± 0.03 | +0.18 ± 0.02 |
| C[C@]1(SN)C[C@@H]2C[C@@H]21 | 2.95 ± 0.09 | +0.46 ± 0.02 |
| CC1CC=C(SN)C1 | 3.80 ± 0.03 | -0.84 ± 0.02 |
| C=CC(C)(C=C)SN | 3.89 ± 0.09 | +0.06 ± 0.02 |

* * *

Reactions of C#CN(C)N=C.OCC(F)CCl

| product | barrier (eV) | reaction energy (eV) |
|---|---|---|
| C=NN(C)[C]C[C@H](Cl)[C@H](F)CO | 2.32 ± 0.09 | -0.32 ± 0.04 |

* * *

Reactions of Cn1occoo1.O[C@H]1OP[C@@H]1F

| product | barrier (eV) | reaction energy (eV) |
|---|---|---|
| CN1OOC[C@H](P2O[C@H](O)[C@H]2F)O1 | 1.30 ± 0.04 | -1.17 ± 0.04 |

* * *

Reactions of CC1OC=C1Cl.SC=C1COC1

| product | barrier (eV) | reaction energy (eV) |
|---|---|---|
| C[C@H]1O[C@@H](C2(C=S)COC2)[C@@H]1Cl | 0.73 ± 0.04 | -1.64 ± 0.04 |
| C[C@H]1OC[C@@]1(Cl)C1(C=S)COC1 | 1.17 ± 0.04 | -1.49 ± 0.04 |

* * *

Reactions of CC=C=C(CCC)OC(C)C

| product | barrier (eV) | reaction energy (eV) |
|---|---|---|
| CC(C)=O.CCC#CCCC | 2.14 ± 0.02 | +0.13 ± 0.02 |
| C/C=C(/C)[C-](CCC)/[O+]=C/C | 3.18 ± 0.02 | +1.56 ± 0.09 |

* * *

Reactions of CNP[SiH](C)ON(C)C

| product | barrier (eV) | reaction energy (eV) |
|---|---|---|
| CNPO[SiH](C)N(C)C | 1.37 ± 0.09 | -3.06 ± 0.03 |
| CN[P-][SiH](C)[OH+]N(C)C | 2.46 ± 0.03 | +2.28 ± 0.03 |
| C=NC.CNP[SiH](C)O | 2.49 ± 0.03 | -0.84 ± 0.03 |

* * *

Reactions of CC(=O)OC1(C)CN1

| product | barrier (eV) | reaction energy (eV) |
|---|---|---|
| CC(=O)O.CC1=NC1 | 1.43 ± 0.02 | +0.84 ± 0.02 |
| CC(=N)COC(C)=O | 2.04 ± 0.02 | -0.71 ± 0.02 |
| C=C1CN1.CC(=O)O | 2.25 ± 0.02 | +1.19 ± 0.02 |
| C/N=C(/C)OC(C)=O | 2.69 ± 0.02 | -0.63 ± 0.02 |
| C/N=C(\C)OC(C)=O | 2.70 ± 0.02 | -0.54 ± 0.02 |
| CC(=O)CNC(C)=O | 2.81 ± 0.02 | -1.20 ± 0.02 |
| C=C(CN)OC(C)=O | 3.17 ± 0.02 | -0.27 ± 0.02 |
| C=C(O)OC1(C)CN1 | 3.25 ± 0.02 | +1.10 ± 0.02 |
| C.CC(=O)OC1=NC1 | 4.65 ± 0.03 | +1.42 ± 0.02 |

* * *

Reactions of C[Si@H]1NCS[C@H]1O

| product | barrier (eV) | reaction energy (eV) |
|---|---|---|
| C=N[Si@H](C)[C@H](O)S | 1.93 ± 0.02 | +0.79 ± 0.02 |
| C[SiH](C=O)NCS | 2.27 ± 0.02 | +0.57 ± 0.02 |

* * *

Reactions of CCSC1=CC[SiH2]C1C

| product | barrier (eV) | reaction energy (eV) |
|---|---|---|
| C=C.CC1[SiH2]CCC1=S | 2.13 ± 0.03 | +1.13 ± 0.03 |
| CCS[C@]12CC[Si@H]1[C@H]2C | 2.90 ± 0.03 | +1.31 ± 0.03 |
| CC[C@H]1C[SiH2][C@H](C)C1=S | 3.11 ± 0.09 | -0.12 ± 0.03 |
| C=C.CC1[SiH2]CC=C1S | 3.18 ± 0.03 | +1.14 ± 0.03 |
| CC1C=CC[SiH2]1.CC=S | 3.36 ± 0.09 | +1.09 ± 0.03 |
| C.CCSC1=C[SiH2]C=C1 | 3.36 ± 0.03 | +0.71 ± 0.03 |

* * *

Reactions of C=C[C@]1(N)CCC[C@H](F)N1C

| product | barrier (eV) | reaction energy (eV) |
|---|---|---|
| C=CC(=N)CCCC(F)NC | 2.60 ± 0.03 | +0.38 ± 0.03 |
| C=C.CN1C(=N)CCCC1F | 3.45 ± 0.03 | +0.38 ± 0.03 |

* * *

Reactions of NC[C@]12ON[C@H]1[C@@H]2Br

| product | barrier (eV) | reaction energy (eV) |
|---|---|---|
| NCC1(Br)C=CNO1 | 0.80 ± 0.03 | -1.86 ± 0.03 |
| N=CC(Br)C(=O)CN | 1.29 ± 0.09 | -3.18 ± 0.02 |
| NCC1=C(Br)C1NO | 3.08 ± 0.03 | +0.23 ± 0.02 |